O=S(=O)(Cl)CO with 6 partners: lowest calculated barriers found (gas phase, electronic energies; relative to separate molecules; products apart, ions in contact; ±3 kJ/mol)

barrier and reaction energy in kJ/mol
N,N-dimethylvinylamine → C[N+](C)=CCS(=O)(=O)CO.[Cl-]   114   -9
phenol → O=S(O)(Cl)(CO)Oc1ccccc1   147   139
methanol → COS(=O)(O)(Cl)CO   147   116
isoprene → CC(C)=CCOCS(=O)(=O)Cl   183   -53
cyclopentadiene → O=S(=O)(CO)[C@H]1CC=C[C@@H]1Cl   192   -85
imidazole → Cl.O=S(=O)(CO)n1ccnc1   207   2